Loss of acetaldehyde, calculated reaction energy (electronic energies, gas phase; products apart; closed-shell steps only)

reaction energy in kJ/mol
- C=COC(/C=C/[SiH3])CCl → CC=O.[SiH3]/C=C/C=C\Cl: 10 ± 3
- C=COC(/C=C/C(N)=O)CC#N → CC=O.N#C/C=C/C=C/C(N)=O: 3 ± 4
- C=COC(C=C)CO → C=C/C=C/O.CC=O: 1 ± 1
- C=COC(/C=C\F)C(=O)O → CC=O.O=C(O)C=C=CF: 72 ± 3
- C=COC(C=C)CC(=O)O → C=C=CCC(=O)O.CC=O: 74 ± 2
- C=COC(/C=C/CC#N)CF → CC=O.N#CCC=C=CCF: 70 ± 3
- C=COC(/C=C/C(F)(F)F)C(F)(F)F → CC=O.FC(F)(F)C=C=CC(F)(F)F: 75 ± 4
- C=COC/C=C/CCl → C=C=CCCl.CC=O: 72 ± 2
- C=COC/C=C/CN → C=C=CCN.CC=O: 69 ± 2
- C=CCC(/C=C/C)OC=C → C=CCC=C=CC.CC=O: 78 ± 2
- C=COC/C=C/[SiH3] → C=C=C[SiH3].CC=O: 59 ± 2
- C=C/C=C/C(F)OC=C → C=CC=C=CF.CC=O: 120 ± 3